Calculated relative energies of isomers, kcal/mol (gas phase, no zero-point energy; best shapes found; machine-learned potential)

CCC(S)C(=O)C(=O)OC < CC/C(S)=C(/O)C(=O)OC < CC[C@@H]1S[C@@]1(O)C(=O)OC < CC[C@@H]1S[C@@](O)(OC)C1=O
0.0, 2.8 ± 0.7, 4.0 ± 0.7, 16.6 ± 0.7

CCNC(O)OC < CCN(CO)OC < CCN(O)COC
0.0, 37.8 ± 0.5, 41.6 ± 0.5

CC(C)CC(N)C(=O)F ≈ CC(C)(CCN)C(=O)F < CC(C)(C)C(O)(F)C=N < CC1(C)C[C@@H](N)[C@@]1(O)F
0.0, 0.0, 10.6 ± 0.6, 16.9 ± 0.6

CNSCC(=O)CN < CNS/C=C(/O)CN < C=NC(O)CSNC < CNSCC1(O)CN1
0.0, 10.4 ± 0.6, 15.4 ± 0.6, 21.5 ± 0.6

N/C(Cl)=N\CSS < NC(S)(Cl)N1CS1 < NC([S-])(Cl)[NH+]1CS1 < [NH3+]C([S-])(Cl)N1CS1
0.0, 28.5 ± 0.5, 46.7 ± 0.5, 47.9 ± 0.5

CC1(/C(N)=C\N)CO/C1=C/F < CC(C#CF)(CO)C(=N)CN < CC(C#CF)(CO)/C(N)=C\N
0.0, 12.8 ± 0.8, 19.1 ± 0.8

CC/C=C(/C)[SiH](N)O < CCC[SiH](N)C(C)=O < CC[C@@H]1[Si@H](N)[C@@]1(C)O
0.0, 30.5 ± 0.6, 60.5 ± 0.6

O/C=N/C1(CO)CCS1 < OC/N=C(\C=C/S)CO < OC/N=C(/CO)CC=S < OC=[N+]=C(CO)CC[S-]
0.0, 15.7 ± 0.7, 16.7 ± 0.7, 50.2 ± 2.1

NC/C=C1/CCC=C1F < C=C/C=C(F)\C=C/CN < CC/C=C(\F)C#CCN < F/C(=C\C1CN1)C1CC1 < NCC=C=C(F)C1CC1 < [NH3+]CC#C[C-](F)C1CC1
0.0, 15.1 ± 0.6, 28.5 ± 0.6, 33.1 ± 0.6, 38.3 ± 0.6, 97.7 ± 0.6

C[C@@H]1SN(C)[C@@H](O)/C1=N\N < C[C@@H]1SN(C)[C@@H](O)/C1=N/N < CC1SN(C)C/C1=[N+](/N)[O-] < CC1SN(C)C=C1N(N)O
0.0, 1.8 ± 0.7, 39.1 ± 0.7, 40.4 ± 0.7